Loss of propene, calculated reaction energy (gas phase, no zero-point energy; products apart; closed-shell steps only; from a machine-learned potential, ±2 kJ/mol)

reaction energy in kJ/mol
COC(=O)COC(=O)CC(C)C → C=CC.COC(=O)COC(C)=O: 102
CC(C)C(C)(Cl)Cl → C=CC.CC(Cl)Cl: 115
C=C=C=C(NO)C(C)C → C=CC.C=CC#CNO: 108
C=CCC(O)(CS)NN → C=CC.NNC(=O)CS: -1
CC(=C=C[SiH3])C(C)C → C=CC.CC#CC[SiH3]: 110
CCN(CCl)C(C)C → C=CC.CCNCCl: 85